Loss of methane, calculated barrier and reaction energy (gas phase, no zero-point energy; products apart; closed-shell steps only)

(barrier, reaction energy; kJ/mol)
CC(C)C(F)=C=N | C.C/C=C(/F)C#N | 339 ± 2 | -44 ± 2
COC(O)C(F)(F)OC | C.COC(F)(F)C(=O)O | 430 ± 3 | -39 ± 3
CCCCC(C)(O)C#CO | C.CCCCC(=O)C#CO | 375 ± 2 | 29 ± 2
C=NCC(C)(N)OCC | C.C=NCC(=N)OCC | 410 ± 3 | 26 ± 3
CC/N=C(/F)C(C)C | C.C/C=C(F)/N=C/C | 342 ± 2 | 80 ± 2
C=C1CC(O)=C1CC | C.C=C1CC(=O)C1=C | 305 ± 1 | 44 ± 1
CB(N)C(N)CN | C.NCC1NB1N | 317 ± 2 | 113 ± 2
C/C(N)=N\C(C)(C)C | C.C=C(N)N=C(C)C | 317 ± 2 | 82 ± 2
CCOC#CNC(C)C | C.C/C=N\C#COCC | 374 ± 9 | 60 ± 3
CC1=CNC1(C)P(C)CO | C.CC1=CN=C1P(C)CO | 372 ± 3 | 179 ± 3
CCNCC([SiH3])C(=S)S | C.C=NCC([SiH3])C(=S)S | 365 ± 9 | 69 ± 3
CC(O)N1CCCN1C | C.CN1CCCN1C=O | 328 ± 3 | -3 ± 3